Easiest reactions found, calculated (gas phase, electronic energies; reactants and products apart; ±0.7 kcal/mol)

From N#CCCC(N)=O.c1ccncc1
  NC(=O)CCC1=N[C@@H]2C=C[C@H]1C=N2   barrier 43 kcal/mol   ΔE = 15 kcal/mol  ([4+2] cycloaddition)

---

From NCCC(N)=O.c1ccncc1
  N=C(O)CCN.c1ccncc1   barrier 24 kcal/mol   ΔE = 13 kcal/mol  (hydrogen shift, carried by another molecule)

---

From CC(=O)N[SiH3].c1cc[nH]c1
  CC(=O)N[SiH2]C1C=CCN1   barrier 40 kcal/mol   ΔE = -1 kcal/mol  (addition)
  C/C(=N/[SiH3])OC1CC=CN1   barrier 50 kcal/mol   ΔE = 23 kcal/mol  (addition)
  CC(=O)n1cccc1.N[SiH3]   barrier 53 kcal/mol   ΔE = 5 kcal/mol
  CC(=O)N([SiH3])C1C=CCN1   barrier 54 kcal/mol   ΔE = 6 kcal/mol  (addition)
  C.O=C(N[SiH3])n1cccc1   barrier 93 kcal/mol   ΔE = -5 kcal/mol